Substituent effects on [R]C1=CCC1 with phosphaethene (addition), calculated (gas phase, no zero-point energy; relative to separate molecules; lowest routes found; ±0.6 kcal/mol)

R = ethynyl: C#CC1=CCC1.C=P → C#CC1(P=C)CCC1

| R | barrier (kcal/mol) | reaction energy (kcal/mol) |
|---|---|---|
| trifluoromethyl | 25.3 | -31.3 |
| 2-hydroxyethyl | 28.3 | -26.9 |
| 4-(trifluoromethyl)phenyl | 29.8 | -26.3 |
| cyanomethyl | 29.8 | -29.5 |
| allyl | 30.4 | -28.4 |
| acetyl | 31.1 | -29.8 |
| 4-fluorophenyl | 31.7 | -27.2 |
| ethynyl | 32.1 | -28.2 |
| methoxy | 35.8 | -24.5 |